Lowest calculated barriers found (electronic energies, gas phase; reactants and products apart; machine-learned potential)

From CC1C=CC(N)=C(S)S1

| product | reaction energy (eV) | barrier (eV) | kind |
|---|---|---|---|
| C/C=C\C=C(\N)C(=S)S | 0.66 ± 0.03 | 1.42 ± 0.03 | ring opening |
| C[C@H]1C=CC(=[NH2+])[C@H]([S-])S1 | 0.73 ± 0.03 | 1.63 ± 0.03 | [1,2] hydrogen shift |
| CC1C=CC(N)=C([S-])[SH+]1 | 1.47 ± 0.03 | 1.81 ± 0.03 | [1,3] hydrogen shift |
| C[C@]12CC=C(N)[C@@]1(S)S2 | 0.09 ± 0.03 | 2.75 ± 0.03 |  |
| NC1=C[C@H]2C[C@H]2S[C@@H]1S | 0.74 ± 0.03 | 2.92 ± 0.09 |  |
| C=C/C=C\C(N)C(=S)S | 0.92 ± 0.03 | 3.00 ± 0.03 |  |

* * *

From CO/C(N=O)=C1\OP1O

| product | reaction energy (eV) | barrier (eV) | kind |
|---|---|---|---|
| CO/C(=N/O)C(=O)P=O | -0.87 ± 0.03 | 0.46 ± 0.03 |  |
| COc1nop(O)c1=O | -2.03 ± 0.03 | 0.46 ± 0.03 | [1,5] shift of a group |
| COC1=C([O-])P(O)[N+]1=O | -1.07 ± 0.03 | 0.58 ± 0.03 | [1,4] shift of a group |
| COC1=NOC12OP2O | -0.70 ± 0.03 | 0.68 ± 0.03 | ring closure (ring of 4) |

* * *

From C[C@]1(N)C(=S)N=N[C@H]1C=O

| product | reaction energy (eV) | barrier (eV) | kind |
|---|---|---|---|
| CC1(N)C=COC1=S.N#N | -2.19 ± 0.03 | 1.26 ± 0.03 | loss of nitrogen |
| CC1(N)C=NNC1=S.[C-]#[O+] | -0.98 ± 0.03 | 1.84 ± 0.03 | loss of carbon monoxide |
| C[C@@]12N[C@H](O)[C@@H]1N=NC2=S | 0.41 ± 0.03 | 2.25 ± 0.03 |  |
| CC1(N)C(=S)N=N/C1=C\O | -0.18 ± 0.03 | 2.64 ± 0.03 | [1,3] hydrogen shift |
| CC1(N)C(S)=NN=C1C=O | -0.53 ± 0.03 | 2.97 ± 0.03 | [1,5] hydrogen shift |

* * *

From CN1[C@H]2SCN(O)[C@]21S

| product | reaction energy (eV) | barrier (eV) | kind |
|---|---|---|---|
| CN1C2SC[NH+](O)C21[S-] | 0.38 ± 0.03 | 1.35 ± 0.03 | [1,3] hydrogen shift |
| CNC1SCN(O)C1=S | -1.40 ± 0.03 | 1.42 ± 0.03 |  |
| C/N=C1/C(S)SCN1O | -0.89 ± 0.03 | 1.92 ± 0.09 |  |
| C[N+]1=CSCN=C1[S-].O | -1.50 ± 0.03 | 2.05 ± 0.09 | loss of water |
| CN1CSCN(O)C1=S | -1.37 ± 0.03 | 2.21 ± 0.03 |  |
| CN1[C@@H](S)[C@@H]1SCN=O | 0.88 ± 0.03 | 4.44 ± 0.03 |  |

* * *

From CC([SiH3])(BS)OCO

| product | reaction energy (eV) | barrier (eV) | kind |
|---|---|---|---|
| CC1(BS)OCO[SiH2]1.[H][H] | -0.48 ± 0.03 | 1.82 ± 0.02 | loss of hydrogen |
| C=O.CC(O)([SiH3])BS | 0.68 ± 0.02 | 1.91 ± 0.03 | loss of formaldehyde |
| CC([SiH2-])(BS)[OH+]CO | 2.60 ± 0.03 | 2.71 ± 0.02 | [1,3] hydrogen shift |

* * *

From COC(O)(C=O)C(C)=O

| product | reaction energy (eV) | barrier (eV) | kind |
|---|---|---|---|
| CC(=O)C(=O)C=O.CO | 0.83 ± 0.02 | 2.18 ± 0.02 | loss of methanol |
| COC(=O)C(C)=O.[C-]#[O+].[H][H] | 0.49 ± 0.02 | 2.66 ± 0.02 |  |
| C=C(O)C(O)(C=O)OC | 0.42 ± 0.02 | 3.20 ± 0.02 | [1,3] hydrogen shift |
| CC(=O)[C@]1(O)OC[C@@H]1O | 0.09 ± 0.02 | 3.72 ± 0.02 |  |

* * *

From CO/N=C(\F)C#CSSC

| product | reaction energy (eV) | barrier (eV) | kind |
|---|---|---|---|
| C=S.CO/N=C(\F)C=C=S | 0.62 ± 0.03 | 1.54 ± 0.03 |  |
| CON(SC)C(F)=C=C=S | 0.57 ± 0.03 | 2.23 ± 0.09 | [1,5] shift of a group |

* * *

From C=CC(=C=C=O)C(=C=O)CC

| product | reaction energy (eV) | barrier (eV) | kind |
|---|---|---|---|
| C=Cc1c#coc(=O)c1CC | 1.44 ± 0.02 | 1.55 ± 0.02 | ring closure (ring of 6) |
| C/C=C1/C(=O)CC=C1C=C=O | -1.43 ± 0.02 | 1.77 ± 0.02 |  |
| C=CC(=C=C=O)/C(C=O)=C/C | 0.25 ± 0.02 | 2.90 ± 0.02 | [1,3] hydrogen shift |

* * *

From CC(S)=C(O)O.CON1NC(=O)O1

| product | reaction energy (eV) | barrier (eV) | kind |
|---|---|---|---|
| CON1NC(O)(C(O)(O)C(C)=S)O1 | 0.17 ± 0.04 | 1.36 ± 0.04 | addition |
| CON1NC(OC(O)(O)C(C)=S)O1 | 0.45 ± 0.04 | 1.88 ± 0.04 | addition |
| CON(O)NC(=O)SC(C)=C(O)O | -0.78 ± 0.04 | 1.89 ± 0.04 |  |
| C=C(S)C(O)(O)OC1NN(OC)O1 | 0.65 ± 0.04 | 2.35 ± 0.04 | addition |

* * *

From CCC[Si](N)(C=O)CC

| product | reaction energy (eV) | barrier (eV) | kind |
|---|---|---|---|
| CCC[SiH](N)CC.[C-]#[O+] | -0.01 ± 0.03 | 1.83 ± 0.03 | loss of carbon monoxide |
| CCC=O.CCC[Si-]=[NH2+] | 1.55 ± 0.03 | 2.49 ± 0.03 |  |
| CCCC=O.CC[Si-]=[NH2+] | 1.57 ± 0.03 | 2.59 ± 0.03 |  |
| CCC[Si@]1(CC)N[C@H]1O | 1.27 ± 0.03 | 2.64 ± 0.03 |  |
| C=CC.CC[SiH](N)C=O | 1.39 ± 0.03 | 3.12 ± 0.03 | loss of propene |
| CC.CCC[Si](=N)C=O | 2.11 ± 0.03 | 3.50 ± 0.03 | loss of ethane |

* * *

From C=C(Cl)C=C=O

| product | reaction energy (eV) | barrier (eV) | kind |
|---|---|---|---|
| O=C1C=C(Cl)C1 | 0.09 ± 0.02 | 1.23 ± 0.02 | ring closure (ring of 4) |
| C=C=CC(=O)Cl | 0.13 ± 0.02 | 1.66 ± 0.02 | [1,3] shift of a group |
| C=C=C=C=O.Cl | 1.57 ± 0.02 | 2.62 ± 0.02 | loss of hydrogen chloride |
| CC(Cl)=C=C=O | 0.46 ± 0.02 | 3.25 ± 0.02 | [1,3] hydrogen shift |
| C=C(Cl)C#CO | 1.42 ± 0.02 | 4.02 ± 0.02 |  |

* * *

From C=NCCC1(C)C=C1

| product | reaction energy (eV) | barrier (eV) | kind |
|---|---|---|---|
| C[C@]12CC=NC[C@H]1C2 | -2.22 ± 0.02 | 1.35 ± 0.02 |  |